Calculated reactions, lowest barriers found (gas phase, electronic energies; products apart; closed-shell steps only; ±1.8 kJ/mol)

reaction, reaction energy, barrier (kJ/mol)
NCSSC(=O)CS >> NCSSC1(O)CS1  +49  160
NCSSC(=O)CS >> OC1(CS)NCSS1  +15  185
NCSSC(=O)CS >> NC=S.OC(=S)CS  +58  211
NCSSC(=O)CS >> NCSOC(=S)CS  +125  225
NCSSC(=O)CS >> NCSS.O=C1CS1  +134  226
NCSSC(=O)CS >> NCSS/C(O)=C/S  +50  303
C=NNSC=S >> S=CC/N=[NH+]\[S-]  +29  147
C=NNSC=S >> CN=N.S=C=S  -55  170
C=NNSC=S >> C/N=N/SC=S  -7  272
CCCCCC(C)O >> C=CCCCCC.O  +64  290
CCCCCC(C)O >> C/C=C\CCCC.O  +57  300
CCCCCC(C)O >> C/C=C/CCCC.O  +53  301
CCCCCC(C)O >> CC=O.CCCCC  +55  374
CCCCCC(C)O >> C.CCCCCC=O  +45  375
CCCCCC(C)O >> C.CCCC/C=C/O  +81  482